Calculated reactions (gas phase, no zero-point energy; relative to the pair in contact; ±0.5 kcal/mol)

Reactions of CO.[C-]#CS(C)=O

| product | barrier (kcal/mol) | kind |
|---|---|---|
| COC=C=S(C)[O-] | 24.0 | addition |
| C#CS(C)=O.[CH2-]O | 77.6 |  |